Computed activation energies (gas phase, no zero-point energy; relative to separate molecules; from a machine-learned potential)

From C=C=NC(PO)N(CC)OC

| product | barrier (kJ/mol) | kind |
|---|---|---|
| C/C=N\OC.C=C/N=C/PO | 210 ± 3 |  |
| C=C=N/C(=N/CC)PO.CO | 227 ± 3 | loss of methanol |
| C=C=NC(PO)N(CC)CO | 353 ± 9 |  |

From C=C1CCC=N1.CCC(=O)[SiH3]

| product | barrier (kJ/mol) | kind |
|---|---|---|
| CC[C@]1([SiH3])CC2=N[C@@H](CC2)O1 | 143 ± 3 | [4+2] cycloaddition |
| CCC(=O)[SiH2]CC1=NCCC1 | 189 ± 3 | addition |